Computed reactions and barriers (electronic energies, gas phase; products apart; closed-shell steps only)

COC(=O)C(N=[O:2])=[CH2:1]>>COC(=O)C1=N[O:2][CH2:1]1
formed C1–O2
Ea = 31 ± 1 kcal/mol, reaction energy -4 ± 1 kcal/mol

COC(C(N=O)=[CH2:1])=[O:2]>>COC1=C(N=O)[CH2:1][O:2]1
formed C1–O2
Ea = 51 ± 1 kcal/mol, reaction energy +28 ± 1 kcal/mol

C[O:3][C:2](=O)C(N=O)=[CH2:1]>>C[O:3][CH2:1]C(N=O)=[C:2]=O
broken C2–O3; formed C1–O3
Ea = 56 ± 1 kcal/mol, reaction energy +17 ± 1 kcal/mol

O=NC(=[CH2:1])[C:2](=O)[O:3][CH3:4]>>O=NC([CH3:1])=[C:2]=O.[O:3]=[CH2:4]
broken C2–O3, C4–H5; formed C1–H5
Ea = 58 ± 1 kcal/mol, reaction energy +24 ± 1 kcal/mol

CO[Si@@]1(C(C)C)[O:1][C@H:2]1[CH3:3]>>CO[Si](C(C)C)([OH:1])[CH:2]=[CH2:3]
broken O1–C2, C3–H4; formed O1–H4
Ea = 44 ± 1 kcal/mol, reaction energy -30 ± 1 kcal/mol

CO[Si@@:1]1(C(C)C)[O:2][C@H:3]1C>>CO[SiH:1](C(C)C)[C:3](C)=[O:2]
broken Si1–O2, C3–H4; formed Si1–H4
Ea = 62 ± 1 kcal/mol, reaction energy +8 ± 1 kcal/mol

CO[Si@:1]1([CH:2](C)C)[C@H](C)[O:3]1>>CO[Si:1](C(C)[OH:3])=[C:2](C)C
broken Si1–O3, C2–H4; formed O3–H4
Ea = 71 ± 1 kcal/mol, reaction energy +45 ± 1 kcal/mol

CC[C:1]1=C(Cl)[O:2][C@@H:3]([CH3:4])C[Si@@H]1C>>CC[C@H:1](C(Cl)=[O:2])[Si@@H](C)C[CH:3]=[CH2:4]
broken O2–C3, C4–H5; formed C1–H5
Ea = 38 ± 1 kcal/mol, reaction energy -3 ± 1 kcal/mol

CC[C:1]1=C(Cl)[O:2][C@@H:3](C)[CH2:4][Si@@H]1C>>CC[C@@H:1](C(Cl)=[O:2])[Si@@H](C)/[CH:4]=[CH:3]\C
broken O2–C3, C4–H5; formed C1–H5
Ea = 61 ± 1 kcal/mol, reaction energy -4 ± 1 kcal/mol

CC[C:1]1=C(Cl)O[C@@H](C)C[Si@@H:2]1[CH3:3]>>CC/[CH:1]=C(\Cl)OC(C)C[SiH:2]=[CH2:3]
broken C1–Si2, C3–H4; formed C1–H4
Ea = 80 ± 1 kcal/mol, reaction energy +53 ± 1 kcal/mol

CC[C:1]1=[C:2](Cl)O[C@@H:3](C)C[Si@@H]1C>>CC[C@@:1]12[Si@@H](C)C[C@:3]1(C)O[C@@H:2]2Cl
broken C3–H4; formed C1–C3, C2–H4
Ea = 83 ± 2 kcal/mol, reaction energy +20 ± 1 kcal/mol

CCC1=C(Cl)O[C@@H](C)[CH2:1][Si@@H:2]1[CH3:3]>>CC/C(=C(\Cl)OC(C)[CH3:1])[SiH:2]=[CH2:3]
broken C1–Si2, C3–H4; formed C1–H4
Ea = 95 ± 1 kcal/mol, reaction energy +46 ± 1 kcal/mol

C=CCC/[N:1]=[CH:2]/C(C)[NH2:3]>>C=CCC[NH:1][C@H:2]1[C@@H](C)[NH:3]1
broken N3–H4; formed N1–H4, C2–N3
Ea = 60 ± 1 kcal/mol, reaction energy +17 ± 1 kcal/mol

C=CCC/N=[CH:1]/C(C)[NH2:2]>>C=CCC/N=[C-:1]/C(C)[NH3+:2]
broken C1–H3; formed N2–H3
Ea = 65 ± 1 kcal/mol, reaction energy +65 ± 1 kcal/mol

CC(N)/[CH:4]=N/[CH2:3]C[CH:2]=[CH2:1]>>C[C@@H](N)[C@@H:4]1N=[CH:3]C[C@H:2]1[CH3:1]
broken C3–H5; formed C1–H5, C2–C4
Ea = 79 ± 2 kcal/mol, reaction energy -23 ± 1 kcal/mol

Cl[C:4]#C[C:3]1=NCN[CH:2]1[CH3:1]>>Cl[CH:4]=C=[C:3]=NCN[CH:2]=[CH2:1]
broken C1–H5, C2–C3; formed C4–H5
Ea = 54 ± 1 kcal/mol, reaction energy +21 ± 1 kcal/mol

C[CH:1]1[NH:2][CH2:3]N=[C:4]1C#CCl>>C[C:1](=[NH:2])[CH:4](C#CCl)N=[CH2:3]
broken C1–H5, N2–C3; formed C4–H5
Ea = 63 ± 1 kcal/mol, reaction energy +16 ± 1 kcal/mol

ClC#CC1=N[CH2:3]N[CH:2]1[CH3:1]>>ClC#Cc1n[cH:3][nH][cH:2]1.[CH4:1]
broken C1–C2, C3–H4; formed C1–H4
Ea = 69 ± 1 kcal/mol, reaction energy -7 ± 1 kcal/mol

C[CH:1]1[NH:2]CN=[C:3]1C#CCl>>C/[CH:1]=[N:2]/C/N=[CH:3]/C#CCl
broken C1–C3, N2–H4; formed C3–H4
Ea = 79 ± 1 kcal/mol, reaction energy +17 ± 1 kcal/mol

C[CH:1]1[NH:2]CN=[C:3]1C#CCl>>C/[CH:1]=[N:2]\C/N=[CH:3]/C#CCl
broken C1–C3, N2–H4; formed C3–H4
Ea = 79 ± 1 kcal/mol, reaction energy +20 ± 1 kcal/mol

C=CC(C(/C=C/C)=[CH2:2])=[CH2:1]>>C=CC1=C(/C=C/C)[CH2:2][CH2:1]1
formed C1–C2
Ea = 36 ± 1 kcal/mol, reaction energy -1 ± 1 kcal/mol